Computed reactant, transition state and product (gas phase, no zero-point energy; from a machine-learned potential, ±0.02 eV)

CC(N)C#CC(F)=S → CC(N)C(F)=C=C=S ([1,3] shift of a group)

Start (Å)
C -0.94 -1.63 0.37
C 0.33 -0.80 0.41
N 1.28 -1.33 -0.57
C 0.05 0.60 0.08
C -0.18 1.76 -0.17
C -0.43 3.13 -0.45
F -1.27 3.28 -1.48
S 0.19 4.39 0.33
H -0.72 -2.66 0.65
H -1.68 -1.24 1.07
H -1.36 -1.62 -0.63
H 0.73 -0.82 1.43
H 2.14 -0.81 -0.55
H 1.50 -2.29 -0.34

Saddle point (Å), 2.62 eV above the start
C -1.14 -1.20 0.11
C 0.29 -0.73 0.32
N 1.13 -1.16 -0.80
C 0.36 0.72 0.47
C 0.70 1.85 0.96
C 0.05 2.82 0.21
F -0.78 1.53 -0.88
S -0.31 4.27 -0.17
H -1.16 -2.29 0.07
H -1.78 -0.87 0.92
H -1.51 -0.79 -0.83
H 0.64 -1.10 1.30
H 2.10 -0.94 -0.63
H 1.05 -2.16 -0.90

Product (Å), -0.02 eV from the start
C -1.05 -1.39 0.34
C 0.16 -0.49 0.11
N 1.11 -1.18 -0.77
C -0.27 0.78 -0.56
C -0.07 2.01 -0.11
C 0.23 3.07 0.52
F -0.91 0.59 -1.71
S 0.58 4.40 1.26
H -0.73 -2.29 0.86
H -1.79 -0.89 0.95
H -1.49 -1.67 -0.61
H 0.59 -0.20 1.07
H 1.99 -0.68 -0.80
H 1.29 -2.11 -0.42

Changing bonds at start, saddle and product (Å; atoms numbered as listed): C6–F7 1.34, 1.88, 3.53; C4–F7 3.37, 1.94, 1.33